Computed barriers and reaction energies (gas phase, no zero-point energy; products apart; closed-shell steps only; ±3 kJ/mol)

c1ccc(-c2noc([SH:2])[cH:1]2)cc1 → c1ccc(C2=NOC(=[S:2])[CH2:1]2)cc1 (rearrangement): broken S2–H3; formed C1–H3; reaction energy 17 kJ/mol; activation energy 245 kJ/mol

c1ccc(-c2cc([SH:2])o[n:1]2)cc1 → c1ccc(-c2cc(=[S:2])o[nH:1]2)cc1 ([1,5] hydrogen shift): broken S2–H3; formed N1–H3; reaction energy 28 kJ/mol; activation energy 368 kJ/mol

---

CNN[CH2:3]/[CH:2]=N\C(C(C)N)=[CH2:1] → CNN[C@H:3]1[CH2:1]C([C@H](C)N)=N[CH2:2]1 (rearrangement): broken C3–H4; formed C1–C3, C2–H4; reaction energy -95 kJ/mol; activation energy 273 kJ/mol

---

Clc1cc(S([CH3:1])=[O:2])on1 → Clc1cc([S+]([CH2-:1])[OH:2])on1 ([1,3] hydrogen shift): broken C1–H3; formed O2–H3; reaction energy 121 kJ/mol; activation energy 218 kJ/mol

C[S:2]([c:1]1cc(Cl)no1)=[O:3] → C[S:2][O:3][c:1]1cc(Cl)no1 ([1,2] shift of a group): broken C1–S2; formed C1–O3; reaction energy -15 kJ/mol; activation energy 238 kJ/mol

CS(c1onc(Cl)[cH:1]1)=[O:2] → C[S+](C1=[C:1]=C(Cl)[N-]O1)[OH:2] ([1,4] hydrogen shift): broken C1–H3; formed O2–H3; reaction energy 257 kJ/mol; activation energy 262 kJ/mol

C[S:3](c1cc(Cl)[n:2][o:1]1)=[O:4] → C[S:3]C(/C=C(/Cl)[N:2]=[O:4])=[O:1] (rearrangement): broken O1–N2, S3–O4; formed N2–O4; reaction energy 32 kJ/mol; activation energy 394 kJ/mol

---

C[C@@H](O)[C@:1](N/N=C(/N)O)([OH:2])[Cl:3] → CC(O)[C:1](N/N=C(/N)O)=[O:2].[ClH:3] (loss of hydrogen chloride): broken C1–Cl3, O2–H4; formed Cl3–H4; reaction energy -9 kJ/mol; activation energy 52 kJ/mol

C[C@@H](O)[C@](O)(Cl)N/N=C(/[NH2:1])[OH:2] → C[C@@H](O)[C@](O)(Cl)N/N=C(/[NH3+:1])[O-:2] ([1,3] hydrogen shift): broken O2–H3; formed N1–H3; reaction energy 101 kJ/mol; activation energy 217 kJ/mol

C[C@@H](O)[C@@:1](Cl)([OH:2])[NH:3]/N=C(/N)O → CC(O)/[C:1](Cl)=[N:3]/N=C(/N)O.[OH2:2] (loss of water): broken C1–O2, N3–H4; formed O2–H4; reaction energy 38 kJ/mol; activation energy 257 kJ/mol

C[C@@H](O)[C@@:1](Cl)([OH:2])[NH:3]/N=[C:4](/N)O → CC(O)[C:1](Cl)=[O:2].N[CH:4](O)N=[NH:3] (fragmentation): broken C1–N3, O2–H5; formed C4–H5; reaction energy 133 kJ/mol; activation energy 261 kJ/mol

C[C@@H](O)[C@](O)(Cl)N/N=[C:1](/[NH2:2])[OH:3] → C[C@@H](O)[C@](O)(Cl)NN=[C:1]=[NH:2].[OH2:3] (loss of water): broken C1–O3, N2–H4; formed O3–H4; reaction energy 157 kJ/mol; activation energy 299 kJ/mol

---

CC#CC(C[SH:1])C[CH:2]=[S:3] → CC#C[C@@H]1C[S:1][C@@H:2]([SH:3])C1 (rearrangement): broken S1–H4; formed S1–C2, S3–H4; reaction energy -75 kJ/mol; activation energy 102 kJ/mol

C[C:1]#C[CH:2](CS)[CH2:3]C=[S:4] → C[C:1](=C=[CH:2]CS)[S:4]C=[CH2:3] ([3,3] sigmatropic shift): broken C2–C3; formed C1–S4; reaction energy 5 kJ/mol; activation energy 128 kJ/mol

C[C:1]#[C:2]C(CC=S)C[SH:3] → C[C:1]1=[CH:2]C(CC=S)C[S:3]1 (rearrangement): broken S3–H4; formed C1–S3, C2–H4; reaction energy -136 kJ/mol; activation energy 242 kJ/mol

C[C:1]#[C:2]C(CS)[CH2:3]C=[S:4] → C[C:1]1=[CH:2]C(CS)[CH:3]=C[S:4]1 (rearrangement): broken C3–H5; formed C1–S4, C2–H5; reaction energy -147 kJ/mol; activation energy 258 kJ/mol

C[C:1]#[C:2]C(CC=S)C[SH:3] → C/[CH:1]=[C:2]1\C(CC=S)C[S:3]1 (rearrangement): broken S3–H4; formed C1–H4, C2–S3; reaction energy -67 kJ/mol; activation energy 286 kJ/mol

---

CO[C:2](C)(/N=[CH:1]/C)[S:3][CH3:4] → CO/[C:2](C)=N\[CH2:1]C.[S:3]=[CH2:4] (fragmentation): broken C2–S3, C4–H5; formed C1–H5; reaction energy 98 kJ/mol; activation energy 162 kJ/mol

CO[C:2](C)(/N=[CH:1]/C)[S:3][CH3:4] → CO/[C:2](C)=N/[CH2:1]C.[S:3]=[CH2:4] (fragmentation): broken C2–S3, C4–H5; formed C1–H5; reaction energy 80 kJ/mol; activation energy 185 kJ/mol

CS[C:2](C)(/N=[CH:1]/C)[O:3][CH3:4] → CS/[C:2](C)=N\[CH2:1]C.[O:3]=[CH2:4] (loss of formaldehyde): broken C2–O3, C4–H5; formed C1–H5; reaction energy 47 kJ/mol; activation energy 195 kJ/mol

COC(C)(SC)/[N:2]=C/[CH3:1] → COC(C)(SC)[NH:2]C=[CH2:1] ([1,3] hydrogen shift): broken C1–H3; formed N2–H3; reaction energy 23 kJ/mol; activation energy 298 kJ/mol